Hydrogen shift, calculated reaction energy and barrier (electronic energies, gas phase; closed-shell steps only)

reaction energy, barrier in kcal/mol
C1=CO[SiH2]C1 | C1=[O+][SiH-]CC1 | 45.4 ± 0.4 | 60.6 ± 0.4
CN1CCC=NOC1=O | CN1CC=C[N-][OH+]C1=O | 48.9 ± 0.6 | 61.0 ± 0.6
CN1CCC=NOC1=O | C[NH+]1CC=C[N-]OC1=O | 45.8 ± 0.6 | 63.4 ± 0.6
CC1=C(C)N(C)C(O)S1 | C[C-]1C(C)SC(O)=[N+]1C | 38.2 ± 0.6 | 66.6 ± 0.6
CC1C=C(CO)CCN1 | CC1C=C(CO)[CH-]C[NH2+]1 | 51.8 ± 0.6 | 67.2 ± 0.6
C=CC1=CSC(F)(Cl)C1 | C=CC1=C[SH+]C(F)(Cl)[CH-]1 | 58.6 ± 0.7 | 67.4 ± 0.6
C[C@]12CON[C@@]1(C)C2 | C[C@]12[CH-][C@@]1(C)CO[NH2+]2 | 67.2 ± 0.6 | 70.8 ± 0.6
C[C@H]1NN[C@H](C)C1O | C[C-]1N[NH2+][C@H](C)[C@@H]1O | 68.0 ± 0.6 | 73.5 ± 0.6
NOC1=CNCCC1 | NOC1=C[NH2+]C[CH-]C1 | 71.7 ± 0.6 | 76.4 ± 0.6
C[C@]12CON[C@@]1(C)C2 | C[C@]12[CH-]O[NH2+][C@@]1(C)C2 | 72.9 ± 0.6 | 77.0 ± 0.6
C=CC1=CCBO1 | C=C[C-]1CCB=[O+]1 | 64.8 ± 2.1 | 86.1 ± 0.6
C[C@H]1[C@H](C(O)O)OC1(C)C | C[C-]1C(C(O)O)[OH+]C1(C)C | 85.2 ± 0.4 | 96.1 ± 0.4